Lowest calculated barriers found (gas phase, electronic energies; relative to separate molecules; machine-learned potential)

# C#N.Oc1ccccc1

| product | reaction energy (kcal/mol) | barrier (kcal/mol) | kind |
|---|---|---|---|
| N=CC1C=CC=CC1=O | 10 ± 1 | 33 ± 1 | addition |
| O[C@@]12C=C[C@@H](C=C1)C=N2 | 22 ± 1 | 43 ± 1 | [4+2] cycloaddition |
| OC1=C[C@H]2C=C[C@@H]1C=N2 | 25 ± 1 | 46 ± 1 | [4+2] cycloaddition |
| O[C@@]12C=C[C@@H](C=C1)N=C2 | 28 ± 1 | 47 ± 1 | [4+2] cycloaddition |
| C=NC1C=CC=CC1=O | 20 ± 1 | 52 ± 1 | addition |
| N=COc1ccccc1 | -7 ± 1 | 54 ± 1 | addition |
| N#CC1C=CCC(O)=C1 | 5 ± 1 | 56 ± 1 | addition |
| N#CC1C=CCC=C1O | 7 ± 1 | 58 ± 1 | addition |

# CSC#N.Oc1ccccc1

| product | reaction energy (kcal/mol) | barrier (kcal/mol) | kind |
|---|---|---|---|
| CSC(=N)C1C=CC=CC1=O | 6 ± 1 | 33 ± 1 | addition |
| CSC1=N[C@@]2(O)C=C[C@@H]1C=C2 | 16 ± 1 | 38 ± 1 | [4+2] cycloaddition |
| CSC1=N[C@H]2C=C[C@@H]1C=C2O | 18 ± 1 | 42 ± 1 | [4+2] cycloaddition |
| CSC1=N[C@H]2C=C[C@@H]1C(O)=C2 | 18 ± 1 | 48 ± 1 | [4+2] cycloaddition |
| CSC1=N[C@@H]2C=C[C@@]1(O)C=C2 | 21 ± 1 | 49 ± 1 | [4+2] cycloaddition |

# N#CC1CCC1.Oc1ccccc1

| product | reaction energy (kcal/mol) | barrier (kcal/mol) | kind |
|---|---|---|---|
| N=C(C1CCC1)C1C=CC=CC1=O | 13 ± 1 | 31 ± 1 | addition |
| OC1=C[C@H]2C=C[C@@H]1C(C1CCC1)=N2 | 26 ± 1 | 47 ± 1 | [4+2] cycloaddition |
| N=C(Oc1ccccc1)C1CCC1 | -5 ± 1 | 50 ± 1 | addition |

# C=P.N#CC1CCC1

| product | reaction energy (kcal/mol) | barrier (kcal/mol) | kind |
|---|---|---|---|
| CPN=C=C1CCC1 | -4 ± 1 | 28 ± 1 | addition |
| C=PC(=N)C1CCC1 | -8 ± 1 | 40 ± 1 | addition |
| CP[C@H]1CC[C@H]1C#N | -29 ± 1 | 50 ± 2 | addition |
| C=PN[C]C1CCC1 | 26 ± 1 | 68 ± 2 | addition |

# C=CCC#N.C=P

| product | reaction energy (kcal/mol) | barrier (kcal/mol) | kind |
|---|---|---|---|
| N#C/C=C/CCP | -27 ± 1 | 22 ± 1 | addition |
| C=CC=C=NPC | -12 ± 1 | 24 ± 1 | addition |
| C=CC=C=NCP | 4 ± 1 | 34 ± 1 | addition |

# C=P.N#CC(F)(F)F

| product | reaction energy (kcal/mol) | barrier (kcal/mol) | kind |
|---|---|---|---|
| C=PC(=N)C(F)(F)F | -19 ± 1 | 32 ± 1 | addition |
| FC(F)(F)C1=NCP1 | -16 ± 1 | 38 ± 2 | [2+2] cycloaddition |
| C=P/N=C/C(F)(F)F | -23 ± 1 | 46 ± 1 | addition |
| FPCC1=NC1(F)F | -16 ± 1 | 58 ± 1 |  |

# C=P.N#CO

| product | reaction energy (kcal/mol) | barrier (kcal/mol) | kind |
|---|---|---|---|
| CPN=C=O | -60 ± 1 | 3 ± 1 | addition |
| O=C=NCP | -40 ± 1 | 13 ± 1 | addition |
| C=PC(=N)O | -30 ± 1 | 31 ± 1 | addition |
| OC1=NCP1 | -25 ± 1 | 40 ± 2 | [2+2] cycloaddition |
| N#COCP | -14 ± 1 | 41 ± 1 | addition |

# C=P.N#COC(F)(F)F

| product | reaction energy (kcal/mol) | barrier (kcal/mol) | kind |
|---|---|---|---|
| C=PC(=N)OC(F)(F)F | -32 ± 1 | 26 ± 1 | addition |
| C=P/N=C/OC(F)(F)F | -37 ± 1 | 43 ± 1 | addition |